Loss of hydrogen chloride, calculated (gas phase, electronic energies; products apart; closed-shell steps only; ±0.6 kcal/mol)

(barrier, reaction energy; kcal/mol)
N[C@@H]1CC[C@@](N)(Cl)CC1 | Cl.N=C1CCC(N)CC1 | 24.3 | 18.7
C[C@H](C[C@H](S)Cl)SCO | CC(CC=S)SCO.Cl | 44.0 | 17.0
C/C(Cl)=C(/S)CN | CC(=C=S)CN.Cl | 59.0 | 19.6
NCC1(Cl)CCC1=O | Cl.NCC1=CCC1=O | 64.4 | 20.4
C=C(/C=C(/C)Cl)C(C)C | C=C=CC(=C)C(C)C.Cl | 70.5 | 29.2
CC1CCC(Cl)=C=N1 | CC1=NC#CCC1.Cl | 75.8 | 36.4